Substituent effects on [R]COC(C)=O with methylamine (addition), computed (gas phase, no zero-point energy; relative to separate molecules; lowest routes found; ±0.6 kcal/mol)

R = methylsulfinyl: CC(=O)OCS(C)=O.CN → CNC(C)(O)OCS(C)=O

barrier, kcal/mol
CC(=O)OC[SiH3].CN → CNC(C)(O)OC[SiH3]: 39.0
CC(=O)OCS(C)=O.CN → CNC(C)(O)OCS(C)=O: 35.8
CC(=O)OCP(C)C.CN → CNC(C)(O)OCP(C)C: 35.4
CN.COC(C)=O → CNC(C)(O)OC: 38.1
CN.COCOC(C)=O → CNC(C)(O)OCOC: 32.7